Loss of acetylene, calculated barrier and reaction energy (gas phase, electronic energies; products apart; closed-shell steps only; machine-learned potential)

barrier, reaction energy in eV
- B/C=C/F → BF.C#C: 3.03 ± 0.01, 0.12 ± 0.01
- C=CC/C(=N\C)OC → C#C.C=C(NC)OC: 3.43 ± 0.02, 2.14 ± 0.02
- C=COC#CC → C#C.CC=C=O: 2.05 ± 0.01, 0.10 ± 0.01
- C=CC(C)(C)C#COC → C#C.COC=C=C(C)C: 2.85 ± 0.02, 1.22 ± 0.02